Isomers by computed energy, kJ/mol (gas phase, electronic energies; best shapes found; from a machine-learned potential)

isomer,energy
CN1C(=O)C(F)P1N,0
C=NP(N)C(F)C=O,109 ± 2
C=NC(=O)C(F)PN,117 ± 2
C=N/C(O)=C(\F)PN,168 ± 2
C=N[C@H](O)[C@H](F)P=N,195 ± 2

isomer,energy
CC1CC[SiH2]OC1=C=O,0
OC1=C2O[SiH2]CCC2C1,11 ± 3
C[C@H]1CC[Si@@H]2O[C@]12C=O,22 ± 3
CC1CC[SiH2]C(=O)C1=O,49 ± 3
C=CCC[SiH2]OC#CO,225 ± 3
CC1CC[SiH-]OC1=C=[OH+],286 ± 9

isomer,energy
C=C1C[C@H](C)[C@H](C)/C1=C/F,0
C[C@H]1[C@@H]2C[C@@H]2/C(=C\F)[C@H]1C,31 ± 3
C[C@H]1[C@H]2[C@H]3[C@@H]2[C@]3(CF)[C@H]1C,111 ± 3
C[C@H]1[C@@]2(C)[C@@H]3C[C@@H]3[C@@]12CF,138 ± 3

isomer,energy
C/C=N/C(=C/CC)C(C)=N,0
C=CN/C(=C/CC)C(C)=N,19 ± 3
C=C(N)C(=C\CC)/N=C\C,22 ± 3
C=CN1/C(=C/CC)C1(C)N,120 ± 3

isomer,energy
[O-]/C=C\C=C\C=S,0
[S-]Cc1ccco1,45 ± 3
[S-]/C=C1\C=CCO1,81 ± 3
[O-]/C=C\C=C1\CS1,147 ± 3
S[CH-]c1ccco1,147 ± 3
SCc1cc[c-]o1,209 ± 3
C1=C2CSC([CH-]1)O2,260 ± 3

isomer,energy
C/C1=C/OSN/N=C(\C)S1,0
C=C1S[C@]2(C)NNSO[C@@H]12,14 ± 3
C=C(C=O)S/C(C)=[NH+]\N[S-],33 ± 3